[1,5] hydrogen shift: 6 computed examples (gas phase, no zero-point energy; closed-shell steps only; machine-learned potential, ±0.02 eV)

(barrier, reaction energy; eV)
C=CC#CC(C)NC → CC=C=C=C(C)NC: 2.87, 0.00
N=NC1=CC1 → NN=C1C=C1: 2.87, -0.11
ClC1=NC2BCNC2=C1Br → ClC1=C(Br)C2NCBC2=N1: 1.38, 0.67
C=C(OC#N)C1=CC1 → CC(OC#N)=C1C=C1: 2.85, 0.23
CC/C(C#CBr)=N/C → C=NC(=C=CBr)CC: 1.71, -0.12
C/C(BN)=C/O → C/C(B[NH3+])=C/[O-]: 0.98, 0.91